Isomers by computed energy, kJ/mol (electronic energies, gas phase; best shapes found; from a machine-learned potential, ±2 kJ/mol)

CCC1OBOP1  0
O=PCCCBO  118
OPC1CCBO1  133
OBCC/C=P\O  135
OBCC/C=P/O  140
CCBO/C=P\O  196
OPC1=[O+][BH2-]CC1  274

O=C1COCSC1C[SiH3]  0
OC1=C(C[SiH3])SCOC1  25
CO/C=C(/O)C(=S)C[SiH3]  57